[R]C1CN1: computed barriers for 20 substituents R (gas phase, electronic energies; closed-shell steps only; lowest routes found)

R = fluoro: FC1CN1 → N=CCF

R,barrier / kcal/mol,reaction energy / kcal/mol
4-methoxyphenyl,54.8 ± 2.1,-15.6 ± 0.8
ethyl,62.2 ± 2.0,-15.7 ± 0.3
cyclobutyl,61.4 ± 2.1,-15.6 ± 0.5
2-hydroxyethyl,64.4 ± 2.1,-15.8 ± 0.4
4-methylphenyl,55.0 ± 2.1,-15.6 ± 0.7
2-furyl,53.0 ± 2.1,-15.6 ± 0.6
phenyl,55.3 ± 2.1,-15.6 ± 0.6
cyanomethyl,63.7 ± 2.1,-17.4 ± 0.4
methyl,61.9 ± 2.0,-16.4 ± 0.3
4-chlorophenyl,55.6 ± 2.1,-15.2 ± 0.7
trimethylsilyl,56.7 ± 2.1,-20.4 ± 0.5
tert-butyl,63.4 ± 2.1,-15.5 ± 0.5
4-pyridyl,56.1 ± 2.1,-15.1 ± 0.6
2-thienyl,52.6 ± 2.1,-16.1 ± 0.6
methylthio,56.9 ± 2.0,-16.9 ± 0.3
4-(trifluoromethyl)phenyl,56.0 ± 2.2,-15.1 ± 0.9
mercapto,56.5 ± 2.0,-18.2 ± 0.3
methoxy,60.7 ± 2.0,-12.8 ± 0.3
fluoro,66.3 ± 2.0,-13.7 ± 0.3
4-cyanophenyl,55.9 ± 2.1,-14.9 ± 0.8